Lowest calculated barriers found (gas phase, no zero-point energy; products apart; ±9 kJ/mol)

Reactant: COC(CN=S)CON
Product: COC1CNSNOC1
Reaction energy: -99 kJ/mol
Barrier: 118 kJ/mol

Reactant: COC(CN=S)CON
Product: C/[O+]=C(/CN[S-])CON
Reaction energy: 60 kJ/mol
Barrier: 186 kJ/mol

Reactant: COC(CN=S)CON
Product: C=NSC(CON)OC
Reaction energy: -63 kJ/mol
Barrier: 190 kJ/mol

Reactant: COC(CN=S)CON
Product: COC(/C=N/S)CON
Reaction energy: -70 kJ/mol
Barrier: 222 kJ/mol

Reactant: COC(CN=S)CON
Product: C=C(CN=S)OC.NO
Reaction energy: 47 kJ/mol
Barrier: 291 kJ/mol